Loss of methane, calculated (gas phase, electronic energies; closed-shell steps only)

(barrier; kJ/mol)
CCNCCC(C)SCCl | C.C=NCCC(C)SCCl | 363 ± 9
CSCC(CC(C)(C)O)SC | C.CSCC(CC(C)=O)SC | 367 ± 3
C[C@H]1CSC[C@]1(C)O | C.CC1CSCC1=O | 367 ± 2
CCC1(C)COC1(C)C | C.C=C1OCC1(C)CC | 383 ± 9
CC1N=C/C1=C/N | C.N=CC1=CN=C1 | 392 ± 2
CC[C@]1(C)NCC[C@H]1C | C.C/C=C1/NCCC1C | 400 ± 3
CC1CC2=N[SiH2]CC2=CN1 | C.C1=NC=C2C[SiH2]N=C2C1 | 411 ± 3
COC1NCCOC1(C)C | C.CC1(C)OCCNC1=O | 423 ± 3
C=N[C@H](C)C[C@@H](C)OC | C.C[C@@H]1C[C@@H](C)OC=N1 | 443 ± 9
CSCC(CC(C)(C)O)SC | C.CSCC(/C=C(/C)O)SC | 477 ± 3